Calculated reactions, lowest barriers found (gas phase, no zero-point energy; reactants and products apart; closed-shell steps only; machine-learned potential)

Start: BrCN1CC1.C=CC#CPN1OS1

| product | barrier (kJ/mol) | reaction energy (kJ/mol) | kind |
|---|---|---|---|
| CC=C=C(PN1OS1)C1CN1CBr | 268 ± 9 | -102 ± 4 | addition |

Start: C=NN(N)O.F/C(S)=C(\S)Br

| product | barrier (kJ/mol) | reaction energy (kJ/mol) | kind |
|---|---|---|---|
| NN(O)NCC(F)(S)C(=S)Br | 54 ± 3 | -102 ± 3 | addition |
| C/N=[N+](/N)[O-].F/C(S)=C(\S)Br | 67 ± 3 | -57 ± 3 |  |